Calculated reaction path (gas phase, no zero-point energy; from a machine-learned potential, ±5 kJ/mol)

CCCCCC(C)N=S → C/C=N/S.C=CCCC

Start (Å)
C 1.288 -0.696 2.865
C 0.276 -0.018 1.953
C -0.414 -1.009 1.024
C -1.485 -0.388 0.130
C -0.986 0.718 -0.797
C 0.148 0.293 -1.727
C 0.555 1.431 -2.654
N -0.348 -0.794 -2.572
S 0.463 -2.133 -2.592
H 0.811 -1.471 3.465
H 2.076 -1.171 2.279
H 1.756 0.014 3.544
H 0.781 0.753 1.366
H -0.480 0.497 2.552
H 0.339 -1.515 0.414
H -0.882 -1.788 1.632
H -2.278 0.025 0.759
H -1.947 -1.171 -0.472
H -0.629 1.571 -0.216
H -1.814 1.075 -1.413
H 1.016 -0.044 -1.152
H 0.900 2.276 -2.059
H -0.293 1.747 -3.259
H 1.360 1.120 -3.317

Saddle point (Å), 156 kJ/mol above the start
C 0.893 -0.427 3.366
C -0.032 0.083 2.271
C -0.202 -0.940 1.150
C -1.126 -0.487 0.040
C -0.801 0.652 -0.708
C 0.364 0.108 -2.352
C 0.617 1.434 -3.006
N -0.470 -0.733 -2.938
S -0.550 -2.214 -2.211
H 0.476 -1.310 3.849
H 1.864 -0.704 2.952
H 1.059 0.329 4.130
H 0.370 1.008 1.852
H -1.009 0.333 2.689
H 0.780 -1.163 0.720
H -0.571 -1.880 1.567
H -2.185 -0.695 0.167
H -0.949 -1.496 -0.868
H 0.041 1.257 -0.401
H -1.573 1.168 -1.262
H 1.157 -0.290 -1.712
H 0.930 2.184 -2.281
H -0.280 1.778 -3.518
H 1.414 1.329 -3.742

Product (Å), +26 kJ/mol from the start
C 0.549 -0.513 3.830
C -0.360 0.150 2.806
C 0.131 -0.061 1.375
C -0.782 0.549 0.360
C -0.434 1.522 -0.481
C 0.240 -0.565 -2.926
C 0.637 0.465 -3.926
N -0.867 -1.187 -3.031
S -1.321 -2.338 -1.891
H 0.623 -1.585 3.646
H 1.555 -0.097 3.782
H 0.177 -0.373 4.844
H -0.427 1.222 3.001
H -1.374 -0.245 2.898
H 1.135 0.354 1.265
H 0.210 -1.140 1.197
H -1.797 0.166 0.331
H -0.272 -2.283 -1.041
H 0.571 1.927 -0.481
H -1.139 1.934 -1.189
H 0.927 -0.761 -2.098
H 0.792 1.426 -3.434
H -0.136 0.569 -4.684
H 1.578 0.187 -4.403

Bond lengths, start to saddle to product (Å; atoms in order): C4–H18 1.09, 1.37, 3.20; C5–C6 1.53, 2.09, 3.28; S9–H18 3.35, 1.57, 1.35


N[C@]1(F)[C@@H](F)[C@@H]1S → N=C(F)C(F)[CH-][SH2+]

Start (Å)
N 0.329 -0.996 -1.369
C 0.110 -0.877 0.006
F 0.283 -2.050 0.680
C -0.908 0.037 0.600
F -1.590 -0.344 1.708
C 0.563 0.335 0.779
S 1.379 1.695 -0.029
H -0.502 -1.192 -1.901
H 0.829 -0.211 -1.757
H -1.495 0.654 -0.066
H 0.922 0.079 1.766
H 0.506 2.641 0.332

Saddle point (Å), 187 kJ/mol above the start
N 0.059 -0.833 -1.342
C -0.171 -1.096 -0.092
F 0.414 -2.131 0.521
C -0.815 -0.079 0.772
F -1.352 -0.627 1.907
C 0.344 0.828 1.092
S 1.021 1.597 -0.264
H 0.709 0.464 -1.284
H 0.693 -1.517 -1.749
H -1.586 0.439 0.200
H 1.122 0.393 1.710
H -0.012 2.333 -0.722

Product (Å), +158 kJ/mol from the start
N -0.236 -1.224 -1.361
C -0.215 -1.235 -0.105
F 0.373 -2.203 0.615
C -0.710 -0.085 0.723
F -1.305 -0.565 1.870
C 0.417 0.832 1.065
S 1.028 1.776 -0.159
H 1.113 1.118 -1.375
H 0.249 -2.031 -1.744
H -1.461 0.436 0.125
H 1.205 0.467 1.710
H -0.029 2.482 -0.615

Bond lengths, start to saddle to product (Å; atoms in order): N1–H8 1.01, 1.45, 2.70; C2–C6 1.51, 2.32, 2.46; S7–H8 3.92, 1.56, 1.39


CC(C)=C(C)[C@]12C[C@H]1C2 → C=CC(=C)C(C)=C(C)C

Start (Å)
C 1.999 0.624 0.025
C 1.040 -0.285 -0.690
C 1.694 -1.031 -1.820
C -0.262 -0.385 -0.369
C -1.249 -1.272 -1.082
C -0.911 0.417 0.692
C -0.936 1.886 1.011
C -0.608 0.880 2.065
C -1.771 -0.032 1.834
H 2.255 1.480 -0.606
H 2.932 0.096 0.230
H 1.609 1.001 0.965
H 1.001 -1.590 -2.439
H 2.226 -0.329 -2.465
H 2.441 -1.726 -1.431
H -1.799 -1.873 -0.356
H -0.788 -1.947 -1.796
H -1.988 -0.666 -1.608
H -1.893 2.400 1.061
H -0.120 2.477 0.614
H 0.262 0.756 2.684
H -1.648 -1.062 2.148
H -2.777 0.365 1.943

Saddle point (Å), 154 kJ/mol above the start
C 1.966 0.533 -0.061
C 1.019 -0.376 -0.768
C 1.425 -0.841 -2.131
C -0.208 -0.643 -0.223
C -1.229 -1.507 -0.928
C -0.581 -0.157 1.048
C -0.581 2.136 1.259
C -0.506 0.936 2.046
C -1.749 0.039 1.877
H 1.603 1.570 -0.119
H 2.961 0.497 -0.502
H 2.036 0.293 1.000
H 0.663 -1.442 -2.619
H 1.645 0.015 -2.775
H 2.343 -1.431 -2.077
H -2.060 -1.727 -0.261
H -0.800 -2.454 -1.253
H -1.632 -1.006 -1.809
H -1.387 2.226 0.546
H 0.255 2.817 1.173
H 0.065 0.876 2.963
H -1.861 -0.637 2.717
H -2.677 0.472 1.508

Product (Å), -115 kJ/mol from the start
C 2.063 -0.570 0.049
C 0.818 -0.435 -0.779
C 1.065 -0.535 -2.257
C -0.395 -0.223 -0.241
C -1.663 -0.025 -1.033
C -0.601 -0.154 1.234
C -0.461 2.322 1.229
C -0.695 1.167 1.861
C -0.750 -1.263 1.975
H 2.793 0.185 -0.252
H 2.529 -1.544 -0.116
H 1.869 -0.458 1.112
H 0.155 -0.530 -2.847
H 1.698 0.290 -2.595
H 1.603 -1.456 -2.486
H -2.278 0.739 -0.557
H -2.253 -0.944 -1.046
H -1.479 0.282 -2.057
H -0.182 2.340 0.184
H -0.540 3.267 1.744
H -0.964 1.177 2.912
H -0.937 -1.199 3.038
H -0.681 -2.247 1.534

Changing bonds at start, saddle and product (Å; atoms numbered as listed): C6–C7 1.50, 2.30, 2.48; C8–C9 1.49, 1.54, 2.43